Easiest reactions found, calculated (gas phase, electronic energies; relative to the pair in contact; ±0.5 kcal/mol)

**C=[N+](C)C.O=CBr**
- C[N+](C)(C=O)CBr: barrier 39.3 kcal/mol, energy change 7.2 kcal/mol